Calculated reactions (electronic energies, gas phase; reactants and products apart; closed-shell steps only; machine-learned potential)

reactant: C(=[CH2:1])=[N:2][CH:3]1C[CH2:4]1
product: C([CH3:1])#[N:2].C1[CH:3]=[CH:4]1
bonds: broken N2–C3, C4–H5; formed C1–H5
barrier: 53.1 ± 0.5 kcal/mol
reaction energy: +19.2 ± 0.4 kcal/mol

reactant: C=[C:1]=N[CH:2]1C[CH2:3]1
product: C=[C:1]1N=[CH:2]C[CH2:3]1
bonds: broken C2–C3; formed C1–C3
barrier: 53.8 ± 2.0 kcal/mol
reaction energy: -35.3 ± 0.4 kcal/mol

reactant: C=[C:1]=N[CH:2]1[CH2:3][CH2:4]1
product: C=[CH:1]/N=[CH:2]\[CH:4]=[CH2:3]
bonds: broken C2–C3, C4–H5; formed C1–H5
barrier: 57.1 ± 2.0 kcal/mol
reaction energy: -13.7 ± 0.4 kcal/mol

reactant: C(=N[CH:2]1C[CH2:3]1)=[CH2:1]
product: C(/N=[CH:2]\C[CH3:3])#[CH:1]
bonds: broken C1–H4, C2–C3; formed C3–H4
barrier: 68.1 ± 2.0 kcal/mol
reaction energy: +2.3 ± 0.4 kcal/mol

reactant: C(=N[CH:2]1C[CH2:3]1)=[CH2:1]
product: C(/N=[CH:2]/C[CH3:3])#[CH:1]
bonds: broken C1–H4, C2–C3; formed C3–H4
barrier: 75.3 ± 0.5 kcal/mol
reaction energy: +1.8 ± 0.4 kcal/mol

reactant: C=[C:1]=N[CH:2]1CC1
product: C=[CH:1]N=[C:2]1CC1
bonds: broken C2–H3; formed C1–H3
barrier: 82.4 ± 0.5 kcal/mol
reaction energy: +4.6 ± 0.4 kcal/mol

reactant: CCC(C)/C(ON)=[N:1]/[NH:2][CH3:3]
product: CCC(C)C(ON)=[NH:1].[NH:2]=[CH2:3]
bonds: broken N1–N2, C3–H4; formed N1–H4
barrier: 65.6 ± 2.1 kcal/mol
reaction energy: -6.6 ± 0.7 kcal/mol

reactant: CC1=[C:1]2[O:2][C@H:3]([C@H]1C)[C:4]2=O
product: CC(C(C)[CH:3]=[O:2])=[C:1]=[C:4]=O
bonds: broken C1–O2, C3–C4
barrier: 24.8 ± 2.4 kcal/mol
reaction energy: -57.8 ± 0.4 kcal/mol

reactant: C[C@H]1C([CH3:1])=C2O[C@H]1C2=[O:2]
product: C[C@H]1C(=[CH2:1])C2=C([OH:2])[C@@H]1O2
bonds: broken C1–H3; formed O2–H3
barrier: 32.2 ± 0.4 kcal/mol
reaction energy: +17.1 ± 0.4 kcal/mol

reactant: C[C:1]1=C2O[C@@H:2]([C:3]2=O)[C@H:4]1C
product: C[CH:1]1C(=[C:3]=O)O[CH:2]=[C:4]1C
bonds: broken C2–C3, C4–H5; formed C1–H5
barrier: 41.7 ± 0.4 kcal/mol
reaction energy: -59.1 ± 0.4 kcal/mol

reactant: C#CC(C#[CH:2])=[CH2:1].Cl[C@@H:3]1[C@@H]2CN21
product: C#CC(=C=[CH2:2])[CH2:1][C@@:3]1(Cl)[C@@H]2CN21
bonds: broken C3–H4; formed C1–C3, C2–H4
barrier: 62.3 ± 0.8 kcal/mol
reaction energy: -28.7 ± 0.8 kcal/mol

reactant: C#CC(C#[CH:1])=[CH2:2].Cl[C@@H]1[C@H]2N1[CH2:3]2
product: C#CC(=C=[CH:1][C@@H:3]1[C@H]2[C@@H](Cl)N21)[CH3:2]
bonds: broken C3–H4; formed C1–C3, C2–H4
barrier: 66.1 ± 0.8 kcal/mol
reaction energy: -29.5 ± 0.8 kcal/mol

reactant: CCCCO/C=C(\[NH2:1])[OH:2]
product: CCCCO/C=C(\[NH3+:1])[O-:2]
bonds: broken O2–H3; formed N1–H3
barrier: 40.7 ± 0.6 kcal/mol
reaction energy: +21.4 ± 0.6 kcal/mol

reactant: CCCCO/[CH:1]=C(\N)[OH:2]
product: CCCCO[CH2:1]C(N)=[O:2]
bonds: broken O2–H3; formed C1–H3
barrier: 44.8 ± 0.6 kcal/mol
reaction energy: -25.7 ± 0.6 kcal/mol

reactant: CCCCO/C=[C:1](\[NH2:2])[OH:3]
product: CCCCOC=[C:1]=[NH:2].[OH2:3]
bonds: broken C1–O3, N2–H4; formed O3–H4
barrier: 67.5 ± 0.6 kcal/mol
reaction energy: +27.4 ± 0.6 kcal/mol

reactant: C=NC1=C=[S+:1][C:2]([S-])=C1
product: C=NC(=C=[S:1])C=[C:2]=S
bonds: broken S1–C2
barrier: 14.5 ± 2.1 kcal/mol
reaction energy: -8.4 ± 2.1 kcal/mol

reactant: [S-]C1=CC(N=[CH2:1])=[C:2]=[S+]1
product: [S-]C1=CC2=N[CH2:1][C:2]2=[S+]1
bonds: formed C1–C2
barrier: 25.1 ± 2.1 kcal/mol
reaction energy: +0.5 ± 2.1 kcal/mol